Lowest calculated barriers found (gas phase, no zero-point energy; reactants and products apart; closed-shell steps only)

Reactions of C#CCC(C)(C)N(C)CC

| product | barrier (kcal/mol) | reaction energy (kcal/mol) |
|---|---|---|
| C=C1CN(CC)C(C)(C)C1 | 82.3 ± 0.7 | -35.0 ± 0.7 |

---

Reactions of C#C[C@@](C)(N)[C@H](C=C)[C@H](C)N

| product | barrier (kcal/mol) | reaction energy (kcal/mol) |
|---|---|---|
| C[C@H](N)[C@H]1[C@@H]2C=[C-][C@@]1(C)[NH2+]C2 | 62.9 ± 2.2 | 26.8 ± 0.8 |
| C#CC(C)=N.C=CCC(C)N | 104.0 ± 0.8 | 14.4 ± 0.8 |

---

Reactions of CC1(O)COP1Cl

| product | barrier (kcal/mol) | reaction energy (kcal/mol) |
|---|---|---|
| C=C(C)O.O=PCl | 42.0 ± 0.5 | 2.6 ± 0.5 |
| CC(=O)COPCl | 50.8 ± 0.5 | 1.0 ± 0.5 |
| CC1(CO)OP1Cl | 52.0 ± 0.5 | 7.6 ± 0.5 |
| CP1OCC1=O.Cl | 57.7 ± 0.5 | 30.9 ± 0.5 |
| C=C1COP1Cl.O | 75.8 ± 0.5 | 20.0 ± 0.5 |
| COP(Cl)C(C)=O | 86.5 ± 0.5 | -1.6 ± 0.5 |

---

Reactions of C/C=C(\C)COC(C)(N)O

| product | barrier (kcal/mol) | reaction energy (kcal/mol) |
|---|---|---|
| C/C=C(\C)COC(C)=O.N | 39.3 ± 0.7 | -4.9 ± 0.7 |
| C/C=C(\C)CO.CC(=N)O | 49.5 ± 0.7 | 8.9 ± 0.7 |
| C/C=C(\C)COC(C)=N.O | 51.0 ± 0.7 | 7.1 ± 0.7 |
| C.C/C=C(\C)COC(N)=O | 79.3 ± 0.7 | -12.0 ± 0.7 |

---

Reactions of COC(CF)SC

| product | barrier (kcal/mol) | reaction energy (kcal/mol) |
|---|---|---|
| COC(F)CSC | 57.5 ± 0.5 | -9.0 ± 0.5 |
| C=C(OC)SC.F | 68.6 ± 0.5 | 8.6 ± 0.5 |
| C=O.C[SH+][CH-]CF | 70.2 ± 0.5 | 64.1 ± 0.5 |
| COCC(F)SC | 71.2 ± 0.5 | 1.4 ± 0.5 |
| CO.CS/C=C/F | 73.5 ± 0.5 | 18.6 ± 0.5 |
| CSC.O=CCF | 79.2 ± 0.5 | 7.6 ± 0.5 |
| COC.FCC=S | 81.8 ± 0.5 | 28.0 ± 0.5 |

---

Reactions of CCC#CP.CNSSC

| product | barrier (kcal/mol) | reaction energy (kcal/mol) |
|---|---|---|
| CC/C(SSC)=C(\P)NC | 39.4 ± 0.7 | -39.8 ± 0.7 |
| CC/C(SC)=C(\P)SNC | 45.4 ± 0.8 | -26.0 ± 0.7 |

---

Reactions of CC(=O)N(C)N.N[SiH](N)CO

| product | barrier (kcal/mol) | reaction energy (kcal/mol) |
|---|---|---|
| CC(=O)N[SiH](N)CO.CNN | 41.2 ± 0.8 | 0.9 ± 0.8 |
| C.CC(=O)N(N)[Si](N)(N)CO | 91.7 ± 0.8 | -35.0 ± 0.8 |

---

Reactions of O=C1CC[SiH]1O

| product | barrier (kcal/mol) | reaction energy (kcal/mol) |
|---|---|---|
| O=[SiH]C1(O)CC1 | 41.2 ± 0.4 | 32.6 ± 0.4 |
| C=C.O=C=[SiH]O | 44.7 ± 0.5 | 44.7 ± 0.5 |
| CC[Si](O)=C=O | 60.6 ± 0.5 | 12.8 ± 0.4 |
| O=CCC[SiH]=O | 60.8 ± 0.4 | 14.0 ± 0.4 |
| CCC(=O)[SiH]=O | 61.0 ± 0.4 | 18.0 ± 0.4 |
| C=C[SiH2]O.[C-]#[O+] | 69.4 ± 0.5 | 5.5 ± 0.4 |